Calculated reactions (gas phase, no zero-point energy; closed-shell steps only; from a machine-learned potential)

reaction, barrier (kJ/mol)
C[C@@H]1C[C@@H](Cl)[C@H]1NCCl -> C=N[C@H]1[C@H](C)C[C@H]1Cl.Cl | 120 ± 3
C[C@@H]1C[C@@H](Cl)[C@H]1NCCl -> C[C@@H]1C=C[C@H]1NCCl.Cl | 270 ± 3
CSC(C=[N+]([O-])[O-])c1ccncc1 -> CSC([C]N([O-])O)c1ccncc1 | 206 ± 4
C=C1NC=C(C)N(CC)C1=C -> C=C=C=C.CC/N=C(\C)C=N | 380 ± 3
S=C=NC1=CC(=S)S1 -> S=C=CC(=S)N=C=S | 30 ± 2
S=C=NC1=CC(=S)S1 -> S=C([S-])C=C=NC#[S+] | 207 ± 9
S=C=NC1=CC(=S)S1 -> S=C1N=C2SC(=S)C12 | 228 ± 2
S=C=NC1=CC(=S)S1 -> S=C1C=C=NC(=S)S1 | 257 ± 3
N[C@@H]1CCC=C[C@H]1F -> F.NC1C=CC=CC1 | 255 ± 3
N[C@@H]1CCC=C[C@H]1F -> F.NC1=CC=CCC1 | 265 ± 2
N[C@@H]1CCC=C[C@H]1F -> F[C@@H]1C[C@@H]2CC[C@H]1N2 | 284 ± 2
N[C@@H]1CCC=C[C@H]1F -> N=CCCC/C=C\F | 289 ± 2
N[C@@H]1CCC=C[C@H]1F -> FC1C=CCC=C1.N | 324 ± 2
N[C@@H]1CCC=C[C@H]1F -> F.NC1C=C=CCC1 | 356 ± 2
CC1OC=C(C#N)O1 -> C[C@@H]1O[C@]1(C#N)C=O | 202 ± 3
CC1OC=C(C#N)O1 -> CC1=[O+][C-](C#N)CO1 | 288 ± 3